Loss of propene, calculated (electronic energies, gas phase; closed-shell steps only; machine-learned potential, ±0.6 kcal/mol)

barrier in kcal/mol
C=CCC(C)(Cl)CC → C/C=C(\C)Cl.C=CC: 63.4
CCCOC(=N)C#N → C=CC.N#CC(=N)O: 64.8
CCCC(Cl)(Br)C(C)C → C=CC.CCCC(Cl)Br: 104.3
C=CCC(C)(Cl)CC → C/C=C(/C)Cl.C=CC: 62.9
C=C(C)C(N)C(N)=O → C=CC.N=CC(N)=O: 103.4